Calculated start, saddle point and product (gas phase, electronic energies; ±0.6 kcal/mol)

C/N=C\C[SiH3] → C=CN=C.[SiH4]

14
reactant, positions in Å
C 0.45 0.79 -0.49
C -0.71 0.00 -1.02
N -1.73 -0.42 -0.39
C -1.83 -0.11 1.03
Si 1.88 -0.35 -0.05
H 0.81 1.47 -1.26
H 0.18 1.37 0.39
H -0.67 -0.25 -2.08
H -2.04 0.95 1.18
H -2.64 -0.68 1.46
H -0.91 -0.36 1.58
H 1.46 -1.31 0.99
H 3.02 0.44 0.46
H 2.30 -1.10 -1.25

14
transition state, 59.1 kcal/mol above the reactant
C 0.23 1.17 -0.68
C -0.73 0.39 -1.30
N -1.63 -0.37 -0.67
C -1.65 -0.24 0.66
Si 1.37 -0.64 0.62
H 1.01 1.61 -1.28
H 0.05 1.64 0.28
H -0.65 0.21 -2.37
H -1.57 0.73 1.14
H -2.20 -0.99 1.21
H -0.21 -0.43 0.98
H 1.63 -1.35 1.90
H 2.48 0.33 0.53
H 1.40 -1.62 -0.48

14
product, 29.8 kcal/mol relative to the reactant
C 0.08 1.42 -0.71
C -0.67 0.46 -1.25
N -1.54 -0.37 -0.52
C -2.41 0.19 0.22
Si 1.89 -1.18 0.99
H 0.77 1.98 -1.32
H 0.03 1.64 0.35
H -0.58 0.19 -2.29
H -2.55 1.27 0.25
H -3.05 -0.43 0.84
H 0.69 -0.73 1.72
H 2.61 -2.17 1.81
H 2.77 -0.03 0.74
H 1.49 -1.80 -0.29

Changing bonds at start, saddle and product (Å; atoms numbered as listed): C1-Si5 1.88, 2.50, 3.60; C4-H11 1.09, 1.49, 3.57; Si5-H11 3.23, 1.63, 1.47


C/N=C(/N)C[Si](C)(C)C → CNC(=N)C[Si](C)(C)C ([1,3] hydrogen shift)

25
reactant, positions in Å
C -0.87 -0.02 -0.79
C -1.07 -1.43 -0.31
N -0.45 -2.48 -0.65
C 0.61 -2.42 -1.64
Si 0.22 1.00 0.36
C -0.74 1.47 1.89
C 0.72 2.55 -0.56
C 1.73 0.01 0.83
N -1.99 -1.53 0.73
H -1.84 0.49 -0.87
H -0.43 -0.02 -1.79
H 0.66 -3.37 -2.16
H 1.57 -2.26 -1.15
H 0.48 -1.63 -2.38
H -1.06 0.58 2.43
H -0.13 2.07 2.56
H -1.63 2.05 1.63
H 1.29 2.30 -1.46
H 1.35 3.19 0.06
H -0.15 3.13 -0.87
H 2.35 0.56 1.54
H 1.44 -0.94 1.29
H 2.34 -0.21 -0.04
H -2.79 -0.93 0.66
H -2.24 -2.49 0.93

25
transition state, 42.9 kcal/mol above the reactant
C -0.91 0.06 -0.84
C -1.17 -1.28 -0.28
N -0.63 -2.44 -0.64
C 0.57 -2.60 -1.41
Si 0.20 1.09 0.31
C -0.78 1.54 1.84
C 0.70 2.63 -0.62
C 1.70 0.08 0.78
N -1.95 -1.58 0.76
H -1.85 0.60 -0.95
H -0.45 -0.01 -1.83
H 0.58 -3.61 -1.84
H 1.47 -2.48 -0.82
H 0.61 -1.89 -2.24
H -1.10 0.64 2.36
H -0.17 2.14 2.52
H -1.66 2.12 1.58
H 1.27 2.38 -1.51
H 1.33 3.27 0.01
H -0.17 3.21 -0.92
H 2.32 0.63 1.48
H 1.40 -0.86 1.25
H 2.30 -0.16 -0.10
H -2.78 -1.03 0.94
H -1.44 -2.77 0.38

25
product, 1.6 kcal/mol relative to the reactant
C -0.95 0.01 -0.78
C -1.33 -1.32 -0.19
N -0.72 -2.44 -0.69
C 0.53 -2.49 -1.40
Si 0.19 1.04 0.33
C -0.75 1.53 1.87
C 0.68 2.56 -0.63
C 1.70 0.06 0.82
N -2.20 -1.48 0.74
H -1.86 0.59 -0.92
H -0.49 -0.10 -1.77
H 0.66 -3.49 -1.80
H 1.40 -2.25 -0.78
H 0.52 -1.80 -2.25
H -1.06 0.64 2.43
H -0.13 2.15 2.51
H -1.65 2.09 1.62
H 1.24 2.29 -1.53
H 1.32 3.21 -0.03
H -0.19 3.13 -0.94
H 2.31 0.63 1.52
H 1.42 -0.87 1.31
H 2.32 -0.18 -0.05
H -2.63 -0.59 0.97
H -0.96 -3.26 -0.15

Bond lengths, start to saddle to product (Å; atoms in order): N9-H25 1.01, 1.35, 2.35; N3-H25 2.39, 1.34, 1.01


CC(C)CC1=NCC(=O)SN1 → C=NC(=N)CC(C)C.O=C=S (retro-[4+2] cycloaddition)

23
reactant, positions in Å
C -1.66 -0.16 2.57
C -0.80 -0.45 1.35
C 0.54 -1.05 1.77
C -0.61 0.83 0.53
C 0.10 0.58 -0.77
N -0.53 0.10 -1.77
C 0.29 -0.32 -2.89
C 1.19 0.76 -3.45
O 1.32 1.04 -4.61
S 2.07 1.67 -2.20
N 1.48 0.80 -0.82
H -1.18 0.57 3.22
H -1.82 -1.07 3.16
H -2.64 0.23 2.28
H -1.31 -1.16 0.71
H 1.09 -0.35 2.41
H 1.16 -1.28 0.91
H 0.39 -1.96 2.34
H -0.07 1.58 1.13
H -1.59 1.25 0.29
H 0.95 -1.14 -2.57
H -0.34 -0.66 -3.70
H 1.87 1.21 0.02

23
transition state, 42.6 kcal/mol above the reactant
C -1.77 -0.08 2.52
C -0.82 -0.50 1.40
C 0.45 -1.11 1.97
C -0.52 0.70 0.50
C 0.27 0.32 -0.71
N -0.41 -0.03 -1.81
C 0.34 -0.33 -2.88
C 1.17 1.29 -3.58
O 0.82 1.41 -4.71
S 2.10 1.91 -2.38
N 1.59 0.38 -0.80
H -1.30 0.68 3.14
H -2.01 -0.93 3.16
H -2.70 0.32 2.13
H -1.32 -1.25 0.79
H 0.98 -0.38 2.59
H 1.13 -1.44 1.19
H 0.22 -1.97 2.60
H 0.03 1.45 1.08
H -1.45 1.15 0.18
H 1.31 -0.82 -2.71
H -0.20 -0.57 -3.78
H 2.00 0.84 0.01

23
product, -3.2 kcal/mol relative to the reactant
C -1.98 -0.23 2.31
C -0.95 -0.50 1.22
C 0.08 -1.51 1.69
C -0.28 0.82 0.81
C 0.70 0.65 -0.32
N 0.10 0.13 -1.50
C 0.73 -0.80 -2.09
C 1.03 2.14 -4.58
O 0.29 1.86 -5.43
S 2.02 2.49 -3.43
N 1.93 0.97 -0.33
H -1.50 0.17 3.20
H -2.49 -1.15 2.59
H -2.73 0.48 1.98
H -1.46 -0.89 0.34
H 0.62 -1.14 2.56
H 0.82 -1.73 0.91
H -0.40 -2.45 1.97
H 0.24 1.25 1.67
H -1.04 1.53 0.49
H 1.67 -1.20 -1.71
H 0.33 -1.19 -3.02
H 2.19 1.36 0.57

Bond lengths, start to saddle to product (Å; atoms in order): C7-C8 1.51, 1.95, 3.86; S10-N11 1.73, 2.27, 3.45